Loss of chloride, calculated barrier and reaction energy (gas phase, electronic energies; relative to separate molecules; products in contact; closed-shell steps only; machine-learned potential)

barrier, reaction energy in eV
- CCN(/C(C)=C/C#N)C(O)Cl → CC/[N+](C=O)=C(\C)CC#N.[Cl-]: 1.12 ± 0.03, +0.62 ± 0.03
- CCOCl.Oc1nnc(O)[nH]1 → CCO.O=C1N=NC(O)=[NH+]1.[Cl-]: 1.33 ± 0.10, +0.38 ± 0.09
- CN(C)N(C)C(C)(N)Cl → CC(=N)[NH+](C)N(C)C.[Cl-]: 2.35 ± 0.03, +1.30 ± 0.03
- CC(C)(N)C(S)Cl → CC(=[NH2+])C(C)S.[Cl-]: 2.42 ± 0.02, +0.01 ± 0.02
- CC1=C[C@@](N)(C=N)C[C@@H](Cl)C1 → CC1=CC([NH3+])(C=N)C=CC1.[Cl-]: 2.57 ± 0.03, +1.39 ± 0.03
- C=C(Cl)C(C)N(C)N → C#CC(C)[NH+](C)N.[Cl-]: 3.22 ± 0.02, +0.85 ± 0.02